Easiest reactions found, calculated (gas phase, no zero-point energy; relative to separate molecules; from a machine-learned potential, ±0.8 kcal/mol)

From C=C1CSC1.NC(O)C1=NC1
1. N[C@H](O)[C@@]1(CC2=CSC2)CN1; ΔE = -36.1 kcal/mol   activation energy 22.9 kcal/mol
2. CC1(N2C=C2C(N)O)CSC1; ΔE = 6.5 kcal/mol   activation energy 44.1 kcal/mol